Calculated relative energies of isomers, kcal/mol (electronic energies, gas phase; best shapes found; ±0.6 kcal/mol)

C#CC=C=C([SiH2]F)SC=O  0.0
C=C=CC1=C(SC(=O)F)[SiH2]1  36.2
C#CC=C=C([SiH3])SC(=O)F  41.8
O=C(F)SC#CC=C=C[SiH3]  43.3

CBC(C)(N)N=O  0.0
C[BH-]1CC1([NH3+])N=O  21.6
C[BH2-]CC(N)=[N+]=O  24.8

CC(F)/N=C/N  0.0
C/C=N/C(N)F  6.2
C=CNC(N)F  10.2

CSC1C=C(C)CC1  0.0
CC/C(C)=C(/C)C=S  11.0
CS/C=C/C1(C)CC1  25.1
CCC(C)=C=CSC  29.4